Computed barriers for different R in [R]C=CS (gas phase, no zero-point energy; lowest routes found; from a machine-learned potential)

R = dimethylamino: CN(C)/C=C/S → CN(C)C1CS1

barrier, kJ/mol
CN(C)/C=C/S → CN(C)C1CS1: 174 ± 2
S/C=C/c1ccc(Cl)cc1 → Clc1ccc(C2CS2)cc1: 198 ± 9
S/C=C/C1CCC1 → C1CC(C2CS2)C1: 223 ± 9
CC(C)(C)/C=C/S → CC(C)(C)C1CS1: 228 ± 9
OCC/C=C/S → OCCC1CS1: 229 ± 9